Lowest calculated barriers found (gas phase, electronic energies; relative to separate molecules; products apart, ions in contact)

{"reactant": "CNCOC(N)O", "reactions_kj_mol": [{"product": "C=O.CN.NC=O", "barrier": 88, "reaction_energy": 82, "error": 2}, {"product": "CNCOC=O.N", "barrier": 162, "reaction_energy": -9, "error": 2, "type": "loss of ammonia"}, {"product": "CNCO.NC=O", "barrier": 177, "reaction_energy": 8, "error": 2}, {"product": "CNCOC=N.O", "barrier": 232, "reaction_energy": 39, "error": 2, "type": "loss of water"}, {"product": "CNCO.N=CO", "barrier": 238, "reaction_energy": 53, "error": 2}]}

{"reactant": "N#CO[C@H]1C[C@H]1CS", "reactions_kj_mol": [{"product": "O=C=NC/C=C\\CS", "barrier": 185, "reaction_energy": -134, "error": 2}, {"product": "C=CC(CS)N=C=O", "barrier": 186, "reaction_energy": -143, "error": 2}, {"product": "N=C=O.SCC1C=C1", "barrier": 201, "reaction_energy": 64, "error": 2, "type": "loss of isocyanic acid"}, {"product": "CC(/C=C/S)OC#N", "barrier": 291, "reaction_energy": -52, "error": 2}, {"product": "N#CO.SCC1C=C1", "barrier": 316, "reaction_energy": 167, "error": 2}]}

{"reactant": "CC(O)C=C=S", "reactions_kj_mol": [{"product": "C#CS.CC=O", "barrier": 179, "reaction_energy": 127, "error": 2, "type": "loss of acetaldehyde"}, {"product": "C#CS.C=CO", "barrier": 229, "reaction_energy": 166, "error": 2}, {"product": "CC1C=C(S)O1", "barrier": 244, "reaction_energy": 48, "error": 2}, {"product": "CC(O)C#CS", "barrier": 253, "reaction_energy": 61, "error": 2}, {"product": "C=C=S.CC=O", "barrier": 270, "reaction_energy": 61, "error": 2, "type": "loss of acetaldehyde"}, {"product": "C=CC=C=S.O", "barrier": 287, "reaction_energy": 49, "error": 2, "type": "loss of water"}, {"product": "CC(=S)/C=C/O", "barrier": 290, "reaction_energy": -47, "error": 2, "type": "[1,3] shift of a group"}, {"product": "CC1CC(=S)O1", "barrier": 310, "reaction_energy": -44, "error": 2}, {"product": "C.O=CC=C=S", "barrier": 376, "reaction_energy": 32, "error": 2, "type": "loss of methane"}]}

{"reactant": "C1OCC2=C1N2.CN(S)C(=O)Br", "reactions_kj_mol": [{"product": "CN(S[C@]12COC[C@H]1N2)C(=O)Br", "barrier": 24, "reaction_energy": -394, "error": 4, "type": "addition"}, {"product": "C1=[O+]C[C@H]2N[C@@H]12.CN([S-])C(=O)Br", "barrier": 183, "reaction_energy": -138, "error": 4}]}